Isomers by computed energy, eV (electronic energies, gas phase; best shapes found)

C=C1[C@@H]2CCCS[C@]12C  0.00
C=CS[C@]1(C)C(=C)[C@@H]1C  0.77 ± 0.03
CC1=C(CCC=S)C1C  1.11 ± 0.03

C/C=C1/S/C1=N\CBr  0.00
C=N/C([C]SBr)=C/C  0.33 ± 0.02
CC1C(S)=C1/N=C\Br  0.80 ± 0.02
CC1C(=S)/C1=N\CBr  0.89 ± 0.02
C=NC1=C(SBr)C1C  1.05 ± 0.02

BrSC1=CSCC1  0.00
S=C1CCSC1Br  0.08 ± 0.02
SC1=C(Br)SCC1  0.15 ± 0.02
S=CC(=S)CCBr  0.75 ± 0.02

CC[C@H]1[C@@H](C)CCN1C  0.00
CC[C@H]1[C@H](C)C[C@@H]1NC  0.60 ± 0.03
C/C=C/C(C)CCNC  0.60 ± 0.03

CC1=CC(C)CC1=O  0.00
CC1=CC(O)C(C)=C1  0.81 ± 0.01
CC1=COC=C(C)C1  0.83 ± 0.01
C/C=C/C(C)=C\C=O  0.99 ± 0.01
CC1=C[C@H](C)[C@H]2O[C@@H]12  1.42 ± 0.01

CC(=C=CC(N)C=N)C(C)C  0.00
C#CC(C)(N/C=C/N)C(C)C  0.51 ± 0.03
CC(C)[C@]1(C)C=C1[C@@H](N)C=N  0.84 ± 0.03

CC(=N)/C=N/CCS  0.00
C/C(N)=C/N1CCS1  0.81 ± 0.02
C/C(N)=C/N=S1CC1  1.88 ± 0.02

CC/C=C(/C)C(=O)CBr  0.00
C=CC(C)(C)C(=O)CBr  0.11 ± 0.03
C=C/C(C)=C(/CBr)OC  0.88 ± 0.03

O=C1SCC1CS  0.00
O=C/C(=C/S)CS  0.54 ± 0.02
O=C=C(CS)CS  0.87 ± 0.02
OC1=C(CS)CS1  0.94 ± 0.02
[O+]#CC(C[S-])CS  2.38 ± 0.09

N=C[C@]1(CN)S[C@@H]1C(N)N  0.00
N=C1[NH2+][C@H](N)[C@H]([S-])[C@H]1CN  0.26 ± 0.03
N=C=C(CN)C(S)C(N)N  0.52 ± 0.03
N[C][C@]1(CN)S[C@@H]1C(N)N  1.32 ± 0.03